Isomers, calculated energies in kcal/mol (gas phase, no zero-point energy; best shapes found; ±0.6 kcal/mol)

B/C(C)=C(\C)N(C)C < CC1[BH-]2C1(C)[N+]2(C)C < [BH2-]=C(C)C(=C)[NH+](C)C
0.0, 7.2, 37.4

---

CS[Si](C)(F)C(C)=O < C[C@@]1(O)CS[Si@]1(C)F < C=C(O)[Si](C)(F)SC < CS[C@@]1(C)O[Si@]1(C)F < CO[C@@]1(C)S[Si@@]1(C)F < CS[Si@@]1(F)C[C@@]1(C)O < CS[Si@@]1(C)O[C@]1(C)F < [CH2-][Si](F)([SH+]C)C(C)=O
0.0, 1.6, 4.5, 14.5, 21.5, 38.5, 40.3, 64.8

---

CO[C@@H]1C=NC[C@H]1O < C=NCC(C=O)OC < C=NC/C(=C\O)OC
0.0, 11.2, 15.5